Loss of methane: 22 computed examples (electronic energies, gas phase; products apart; closed-shell steps only)

reaction energy, barrier in kcal/mol
CC/C(Cl)=C/C(F)=C\C(C)O>>C.CC/C(Cl)=C/C(F)=C\C=O  9 ± 1  92 ± 1
CC(=O)N/C(C)=C\[Si](C)(C)C>>C.CC(=O)N=C=C[Si](C)(C)C  28 ± 1  102 ± 1
C[Si](C)(C)/C=C/C=C/S>>C.C[Si](C)=C=C/C=C/S  57 ± 1  102 ± 1
C/C=C/C(C)(C)C>>C.C=C(C)/C=C/C  17 ± 1  79 ± 2
C/C(=C\B(O)O)C(F)F>>C.OB(O)C#CC(F)F  35 ± 1  112 ± 1
C/C(O)=C/C1CC1>>C.O=C=CC1CC1  18 ± 1  93 ± 1
C/C=C\CC>>C.C=CC=C  18 ± 1  80 ± 2
C/C(=C\C(F)(F)F)[Si](C)(C)C>>C.C=[Si](C)/C(C)=C/C(F)(F)F  53 ± 1  94 ± 1
C=C(C)/C(C)=C\C1CC1>>C.C=C=C(C)C=C1CC1  41 ± 1  97 ± 1
C/C(=C\S(C)=O)C(C)C>>C.C=C(C=S=O)C(C)C  6 ± 1  59 ± 1
COC(/C=C(/C)S)CC=O>>C.COC(C=C=S)CC=O  23 ± 1  106 ± 1
CC(=O)N/C(C)=C\[Si](C)(C)C>>C.C/C(=C/[Si](C)(C)C)N=C=O  12 ± 1  83 ± 1
C/C(=C/O)P(C)C>>C.C/P=C(\C)C=O  16 ± 1  57 ± 1
C/C(=C\N)[Si](C)(C)C>>C.CC(C=N)=[Si](C)C  46 ± 1  97 ± 1
C=C(C)C(F)F>>C.C#CC(F)F  42 ± 1  119 ± 1
CC(=O)N/C=C\C=C\Cl>>C.O=C=N/C=C\C=C\Cl  16 ± 1  85 ± 1
C=C(C)N/N=C(\CC)CO>>C.C=C(C)/N=N/C(=C)CO  21 ± 1  73 ± 1
CB(P)C(C)(O)O>>C.CC1(O)OB1P  5 ± 1  51 ± 1
C/C(F)=C\[Si](C)(C)C>>C.C=C(F)C=[Si](C)C  47 ± 1  78 ± 1
C=C(C)O>>C.C=C=O  15 ± 1  91 ± 1
CC(C)C(C)(C)C=C=N>>C.C/C(=C\C#N)C(C)C  -11 ± 1  82 ± 1
CN(C)/C=C/C=C\P(C)C>>C.C/P=C/C=C=CN(C)C  40 ± 1  84 ± 1